Computed reactions, easiest found (gas phase, electronic energies; reactants and products apart; closed-shell steps only)

Start: C#CC(C)(C=O)[SiH2]C
1. C#C/C(C)=C\O[SiH2]C; barrier 31.2 ± 0.6 kcal/mol   ΔE -16.9 ± 0.6 kcal/mol  ([1,3] shift of a group)
2. C=C=C(C)[SiH2]C.[C-]#[O+]; barrier 45.1 ± 0.6 kcal/mol   ΔE -2.9 ± 0.6 kcal/mol  (loss of carbon monoxide)
3. C#CC(C)=C=O.C[SiH3]; barrier 51.9 ± 0.6 kcal/mol   ΔE +31.1 ± 0.6 kcal/mol
4. C[SiH2]C(C)=C=CC=O; barrier 53.8 ± 0.6 kcal/mol   ΔE -7.9 ± 0.6 kcal/mol  ([1,3] shift of a group)
5. C=C=C(C)C=O.C=[SiH2]; barrier 56.6 ± 0.6 kcal/mol   ΔE +47.0 ± 0.6 kcal/mol
6. C#C/C(C)=[SiH]\C.C=O; barrier 60.2 ± 0.6 kcal/mol   ΔE +46.0 ± 0.6 kcal/mol  (loss of formaldehyde)

* * *

Start: C=C=NNBC.OC1CNCO1
1. CBN/N=C(/C)N1COC(O)C1; barrier 47.6 ± 0.9 kcal/mol   ΔE -35.7 ± 0.8 kcal/mol  (addition)

* * *

Start: CCCOC(=O)/C=C/B(O)O
1. C=CC.O=C(O)/C=C/B(O)O; barrier 53.9 ± 0.8 kcal/mol   ΔE +15.6 ± 0.8 kcal/mol  (loss of propene)
2. CCCOC(O)=C=CB(O)O; barrier 73.2 ± 0.8 kcal/mol   ΔE +40.6 ± 0.8 kcal/mol  ([1,3] hydrogen shift)
3. C[C@@H]1COC(=O)C[C@H]1B(O)O; barrier 101.2 ± 0.8 kcal/mol   ΔE -12.6 ± 0.8 kcal/mol

* * *

Start: O=C(/C=C\c1ccco1)OCCF
1. FCCOC1=CC=C2OC=CC2O1; barrier 45.7 ± 0.9 kcal/mol   ΔE +34.3 ± 0.9 kcal/mol  (ring closure (ring of 6))
2. O=C(OCCF)[C@@H]1C=C2C=C[C@@H]1O2; barrier 89.0 ± 0.9 kcal/mol   ΔE +78.1 ± 0.9 kcal/mol  (ring closure (ring of 5))

* * *

Start: C#Cc1c(C)occc1=S
1. C=C=c1c(=S)ccoc1=C; barrier 54.7 ± 0.7 kcal/mol   ΔE +13.2 ± 0.7 kcal/mol  ([1,5] hydrogen shift)
2. C#CC#CC.O=CC=C=S; barrier 87.8 ± 0.7 kcal/mol   ΔE +59.7 ± 0.7 kcal/mol  (retro-[4+2] cycloaddition)

* * *

Start: C=CC(=O)OC[N+](=O)[O-]
1. O=C1OCN2OCC1O2; barrier 41.0 ± 0.7 kcal/mol   ΔE +4.1 ± 0.6 kcal/mol
2. C=CC(=O)ON=O.C=O; barrier 50.0 ± 0.6 kcal/mol   ΔE +21.1 ± 0.6 kcal/mol  (loss of formaldehyde)
3. C=CC1(O)OC=[N+]([O-])O1; barrier 55.3 ± 0.6 kcal/mol   ΔE +26.3 ± 0.6 kcal/mol
4. C=O.O=C=CCON=O; barrier 56.5 ± 0.6 kcal/mol   ΔE +36.0 ± 0.6 kcal/mol  (loss of formaldehyde)
5. O=[N+]1COC([O-])=CCO1; barrier 61.2 ± 2.1 kcal/mol   ΔE +56.4 ± 2.1 kcal/mol  (ring closure (ring of 7))
6. C=CC(=O)OCON=O; barrier 62.5 ± 0.6 kcal/mol   ΔE -1.6 ± 0.6 kcal/mol  ([1,2] shift of a group)
7. C=CC(=O)O/C=[N+](\[O-])O; barrier 66.6 ± 0.6 kcal/mol   ΔE +17.1 ± 0.6 kcal/mol  ([1,3] hydrogen shift)